Loss of hydrogen sulfide, calculated barrier and reaction energy (electronic energies, gas phase; products apart; closed-shell steps only; from a machine-learned potential)

(barrier, reaction energy; kcal/mol)
- SC1(S)NS1 → S.S=C1NS1: 42.3 ± 0.3, 13.2 ± 0.3
- C=COC(S)CC → C=CO/C=C/C.S: 61.5 ± 0.5, 21.2 ± 0.5
- C=C(S)[C@@]1(C)CC[C@@H]1C → C#C[C@@]1(C)CC[C@@H]1C.S: 81.0 ± 0.7, 34.2 ± 0.6
- C=CSCNC(S)/C=C/C → C=CSCNC=C=CC.S: 47.5 ± 0.8, 31.6 ± 0.7
- OCOCCCS → C=CCOCO.S: 80.3 ± 0.5, 22.6 ± 0.5
- CNC(=C(C)C)C(C)S → C=CC(NC)=C(C)C.S: 65.9 ± 2.1, 18.8 ± 0.6
- CC/C(P)=N/C(S)Br → CCC(=P)/N=C/Br.S: 43.1 ± 0.6, 15.0 ± 0.6
- CC/C(P)=N/C(S)Br → CCC(=P)/N=C\Br.S: 37.5 ± 0.6, 13.1 ± 0.6
- C=C(P)C(C)(S)NC#N → C=C(P)/C(C)=N/C#N.S: 47.0 ± 0.7, 9.0 ± 0.6
- C=CSCNC(S)/C=C/C → C=CSC/N=C/C=C/C.S: 34.3 ± 0.7, 11.2 ± 0.7